Calculated reactions (gas phase, electronic energies)

Start: C=C/C(=C\S)OC

| product | barrier (kcal/mol) | kind |
|---|---|---|
| C/C=C(\C=S)OC | 27.6 ± 0.5 | [1,5] hydrogen shift |
| COC1=CCC1S | 52.0 ± 0.6 | ring closure (ring of 4) |
| C/C=C(/C=S)OC | 52.7 ± 0.5 | [1,5] hydrogen shift |
| COC1(C=S)CC1 | 53.9 ± 2.1 |  |
| C=O.CC=C=CS | 64.8 ± 0.5 | loss of formaldehyde |